Easiest reactions found, calculated (gas phase, electronic energies; reactants and products apart; closed-shell steps only; machine-learned potential)

C=CN(C=N)OC(C)=C(C)C
→ CC(=O)C(C)(C)C/C=N/C=N: activation energy 0.76 ± 0.03 eV   ΔE = -2.32 ± 0.03 eV
→ C=C/N=C/NC(C)(C)C(C)=O: activation energy 0.96 ± 0.03 eV   ΔE = -2.31 ± 0.03 eV

---

CC(C)NC1=CC1C
→ C/C=C/[C]NC(C)C: activation energy 1.55 ± 0.02 eV   ΔE = -0.08 ± 0.02 eV
→ C=CC.CC1CC1=N: activation energy 2.44 ± 0.02 eV   ΔE = +0.37 ± 0.02 eV
→ C/C=C\C=N/C(C)C: activation energy 3.18 ± 0.02 eV   ΔE = -1.38 ± 0.02 eV
→ C/C=C/C=N/C(C)C: activation energy 3.23 ± 0.02 eV   ΔE = -1.62 ± 0.02 eV
→ C=CC.CC1C=C1N: activation energy 3.56 ± 0.02 eV   ΔE = +0.93 ± 0.02 eV

---

C=NC(S)CS
→ C=[NH+]C([S-])CS: activation energy 1.56 ± 0.02 eV   ΔE = +0.88 ± 0.02 eV
→ C/N=C/S.C=S: activation energy 2.00 ± 0.02 eV   ΔE = +1.04 ± 0.02 eV
→ C/N=C\S.C=S: activation energy 2.02 ± 0.02 eV   ΔE = +1.04 ± 0.02 eV
→ C=N/C=C\S.S: activation energy 2.56 ± 0.03 eV   ΔE = +0.70 ± 0.02 eV
→ C=NC(=C)S.S: activation energy 3.13 ± 0.02 eV   ΔE = +0.80 ± 0.02 eV
→ C=NCS.C=S: activation energy 3.64 ± 0.02 eV   ΔE = +1.32 ± 0.02 eV

---

CNC/C=N/C(C)=C(C)C
→ C[NH2+]C/[C-]=N/C(C)=C(C)C: activation energy 2.72 ± 0.03 eV   ΔE = +2.65 ± 0.03 eV

---

NC1CC[BH-]1[N+]12CC1C2(Cl)Br
→ C=C[C@@](Cl)(Br)N1BCC[C@@H]1N: activation energy 1.33 ± 0.03 eV   ΔE = -3.65 ± 0.04 eV
→ N[C@@H]1CCBN2C[C@@H]1[C@]2(Cl)Br: activation energy 1.66 ± 0.03 eV   ΔE = -2.63 ± 0.03 eV

---

C[C@@H]1NNCN1[C@](C)(N)C=O
→ CC(=N)C=O.CC1NCNN1: activation energy 2.61 ± 0.03 eV   ΔE = +0.66 ± 0.03 eV
→ C=NN[C@@H](C)N[C@](C)(N)C=O: activation energy 3.04 ± 0.03 eV   ΔE = +0.17 ± 0.03 eV
→ [CH2-][C@@]([NH3+])(C=O)N1CNN[C@H]1C: activation energy 3.20 ± 0.03 eV   ΔE = +2.52 ± 0.03 eV
→ C/C=N\NCNC(C)(N)C=O: activation energy 3.25 ± 0.03 eV   ΔE = +0.20 ± 0.03 eV
→ C.CC1NNCN1C(=N)C=O: activation energy 3.85 ± 0.03 eV   ΔE = +0.39 ± 0.03 eV

---

C/C(=C/F)CS.C/C=C/C=N/O
→ C[C@@H]1C=CN(O)[C@H](F)[C@]1(C)CS: activation energy 1.27 ± 0.04 eV   ΔE = -1.23 ± 0.04 eV
→ C=C(CS)[C@@H](F)[C@@H](/C=C/C)NO: activation energy 1.63 ± 0.04 eV   ΔE = -0.19 ± 0.04 eV
→ C=C[C@@H](/C=N/O)[C@H](F)[C@H](C)CS: activation energy 1.80 ± 0.04 eV   ΔE = -0.67 ± 0.04 eV
→ C/C=C/[C@@H](N=O)[C@H](F)[C@H](C)CS: activation energy 1.88 ± 0.04 eV   ΔE = -0.14 ± 0.04 eV

---

C=C=C(C)C(O)C=C
→ C=CC=O.CC#CC: activation energy 1.69 ± 0.01 eV   ΔE = +0.37 ± 0.01 eV
→ C=C1CCC(O)C1=C: activation energy 3.05 ± 0.09 eV   ΔE = -1.33 ± 0.01 eV
→ C=C=C(C)[C@@H]1O[C@@H]1C: activation energy 3.07 ± 0.02 eV   ΔE = +0.34 ± 0.01 eV
→ C=C=CC.C=CC=O: activation energy 3.55 ± 0.02 eV   ΔE = +0.55 ± 0.01 eV

---

C=C1OC12CC2.C[C@@H](Br)[C@H](N)F
→ C[C@@H](CC(=O)C1(Br)CC1)[C@H](N)F: activation energy 2.87 ± 0.04 eV   ΔE = -2.84 ± 0.04 eV
→ C[C@]1([C@](C)(Br)[C@H](N)F)OC12CC2: activation energy 3.89 ± 0.04 eV   ΔE = -1.40 ± 0.04 eV

---

CC1NSCO1.SP1C=CCC1
→ CC=N.O=CSC1CCCP1S: activation energy 2.21 ± 0.04 eV   ΔE = -0.69 ± 0.04 eV

---

Cl[C@@]12N=C[C@@H]1N2
→ Clc1ncc[nH]1: activation energy 1.07 ± 0.02 eV   ΔE = -3.26 ± 0.02 eV
→ ClC1=N[C@@H]2N[C@H]12: activation energy 1.10 ± 0.02 eV   ΔE = -0.28 ± 0.02 eV
→ N=C(Cl)C1C=N1: activation energy 1.53 ± 0.09 eV   ΔE = -1.10 ± 0.02 eV
→ N=CC1N=C1Cl: activation energy 2.70 ± 0.09 eV   ΔE = -0.89 ± 0.02 eV

---

C=C1O[C@@H](F)[C@H](F)C[C@@H]1O
→ C[C@@]12O[C@@H](F)[C@H](F)C[C@@H]1O2: activation energy 2.59 ± 0.03 eV   ΔE = +0.08 ± 0.03 eV
→ C=C1OC=C(F)CC1O.F: activation energy 2.71 ± 0.03 eV   ΔE = +0.75 ± 0.03 eV
→ C=C1C=C[C@@H](F)[C@H](F)O1.O: activation energy 2.83 ± 0.03 eV   ΔE = +0.28 ± 0.03 eV
→ C=C1O[C@@H](F)C=C[C@@H]1O.F: activation energy 2.87 ± 0.03 eV   ΔE = +0.55 ± 0.03 eV
→ CC(=O)C(O)C/C(F)=C/F: activation energy 2.96 ± 0.03 eV   ΔE = +0.19 ± 0.03 eV
→ C=C(F)[C@@H](O)C[C@@H](F)C=O: activation energy 3.31 ± 0.03 eV   ΔE = +0.34 ± 0.03 eV
→ C=C1OC(F)=CCC1O.F: activation energy 3.36 ± 0.03 eV   ΔE = +0.50 ± 0.03 eV
→ C#C[C@@H](O)C[C@@H](F)[C@@H](O)F: activation energy 3.67 ± 0.03 eV   ΔE = +1.08 ± 0.03 eV
→ C=C(C=O)O[C@@H](F)[C@@H](C)F: activation energy 4.02 ± 0.03 eV   ΔE = +0.27 ± 0.03 eV